Calculated reactions and barriers (gas phase, no zero-point energy; products apart)

O=[N:1]C1(Cl)C(=S)C(O)=C[CH2:2]1 → O=[NH+:1]C1(Cl)C([S-])=C(O)C=[CH:2]1 ([1,3] hydrogen shift): broken C2-H3; formed N1-H3; Ea = 41 ± 1 kcal/mol; reaction energy 15 ± 2 kcal/mol

O=[N:1][C:2]1(Cl)C(=S)C(O)=C[CH2:3]1 → O=[NH:1].OC1=C[CH:3]=[C:2](Cl)C1=S (fragmentation): broken N1-C2, C3-H4; formed N1-H4; Ea = 41 ± 1 kcal/mol; reaction energy 32 ± 1 kcal/mol

OC1=[CH:3]CC(Cl)([N:2]=[O:1])C1=[S:4] → OC1=C2[C@]3(Cl)C[C@H:3]1[O:1][N:2]3[S:4]2 (rearrangement): formed O1-C3, N2-S4; Ea = 44 ± 1 kcal/mol; reaction energy 43 ± 1 kcal/mol

O[C:4]1=C[CH2:3][C:2](Cl)(N=[O:1])C1=S → O[C:4]1(C=[CH2:3])C(=S)[C:2](Cl)=N[O:1]1 ([3,3] sigmatropic shift): broken C2-C3; formed O1-C4; Ea = 45 ± 2 kcal/mol; reaction energy 0 ± 1 kcal/mol